Loss of hydrogen fluoride, calculated reaction energy and barrier (gas phase, no zero-point energy; products apart; closed-shell steps only; ±3 kJ/mol)

(reaction energy, barrier; kJ/mol)
C=N[C@@H]1CC[C@@](O)(F)C1=O → C=NC1CCC(=O)C1=O.F: 58, 193
CC(O)(F)CC(C)(C)CO → C/C(O)=C/C(C)(C)CO.F: 80, 252
N[C@@H](CO)C[C@H](F)CF → F.NC(CO)C/C=C\F: 53, 272
O=CC(F)CC(F)F → F.O=C/C=C/C(F)F: 49, 272
CNC=C=C=C(C)F → C=C=C=C=CNC.F: 98, 297
O=CCCC(F)(F)F → F.O=CCC=C(F)F: 132, 305